Loss of hydrogen cyanide, calculated barrier (electronic energies, gas phase; closed-shell steps only)

(barrier; kJ/mol)
N=COC#CC#CCN>>C#N.NCC#CC=C=O  95 ± 3
C=NN/C(Cl)=C(\C)BN>>C#N.CC(BN)C(=N)Cl  129 ± 3
COC(C=N)C(N)=C(C)C>>C#N.CO/C=C(\N)C(C)C  156 ± 3
C=NO[C@@H]1CC[C@@H](CC)C1=C>>C#N.C=C1[C@H](CC)CC[C@H]1O  225 ± 9
C=NN(C)C(C)C(C)C>>C#N.CNC(C)C(C)C  236 ± 3
C=NC1(Br)OC=C1CC>>C#N.CCC1=C(Br)OC1  237 ± 3
C=NC(=C)C(=C)Cl>>C#N.C=C=C(C)Cl  240 ± 2
C[C@@H](C=N)[C@@H](C)CC=O>>C#N.CCC(C)CC=O  438 ± 3